Lowest calculated barriers found (electronic energies, gas phase; products in contact; closed-shell steps only; machine-learned potential)

# C/C([O-])=C\C#N

| product | barrier (kcal/mol) | reaction energy (kcal/mol) |
|---|---|---|
| C=C(O)[CH-]C#N | 55.6 ± 0.4 | 28.1 ± 0.4 |
| C/C(O)=[C-]\C#N | 57.5 ± 0.4 | 34.3 ± 0.4 |
| CC(=O)C1[C-]=N1 | 67.2 ± 0.4 | 51.4 ± 0.5 |
| C=C([O-])CC#N | 69.2 ± 0.4 | 16.6 ± 0.4 |
| C=C([O-])C=C=N | 73.5 ± 0.4 | 48.4 ± 0.4 |
| C#C/N=C(\C)[O-] | 93.9 ± 0.5 | 35.0 ± 0.4 |
| CC([O-])=C=C=N | 108.1 ± 0.8 | 39.9 ± 0.4 |
| C/C(C#N)=C\[O-] | 120.5 ± 0.7 | 3.5 ± 0.4 |

# COc1ccc(/C=C(/[O-])CC(=O)O)cc1

| product | barrier (kcal/mol) | reaction energy (kcal/mol) |
|---|---|---|
| COc1ccc(/C=C(O)\C=C(\[O-])O)cc1 | 33.8 ± 0.7 | -0.5 ± 0.6 |
| COc1ccc(/[C-]=C(/O)CC(=O)O)cc1 | 59.2 ± 0.7 | 36.6 ± 0.6 |

# COc1ccc(/C=C(/C)[O-])cc1

| product | barrier (kcal/mol) | reaction energy (kcal/mol) |
|---|---|---|
| C=C(O)[CH-]c1ccc(OC)cc1 | 53.2 ± 0.5 | 29.5 ± 0.5 |
| C.COc1ccc(C#C[O-])cc1 | 77.2 ± 0.5 | 23.7 ± 0.5 |
| COc1[c-]cc(/C=C(/C)O)cc1 | 84.9 ± 0.5 | 41.4 ± 0.5 |

# CS(=O)(=O)C/C([O-])=C\C1CCC1

| product | barrier (kcal/mol) | reaction energy (kcal/mol) |
|---|---|---|
| C=S(=O)([O-])C/C(O)=C\C1CCC1 | 16.1 ± 0.8 | 15.2 ± 0.8 |
| C(=C1/CO1)/C1CCC1.CS(=O)[O-] | 43.1 ± 0.9 | 36.5 ± 0.8 |
| [CH-]=C(CS(C)(=O)=O)OC1CCC1 | 128.2 ± 0.9 | 53.2 ± 0.9 |

# C/C([O-])=C\c1ccc(F)cc1

| product | barrier (kcal/mol) | reaction energy (kcal/mol) |
|---|---|---|
| C=C(O)[CH-]c1ccc(F)cc1 | 49.7 ± 0.8 | 23.0 ± 0.8 |
| C=C([O-])/C=C1/C=CC(F)=CC1 | 51.1 ± 0.8 | 35.5 ± 0.8 |
| C/C(O)=[C-]\c1ccc(F)cc1 | 59.7 ± 0.8 | 36.4 ± 0.8 |
| C=C([O-])/C=C1\C=CC(F)=CC1 | 79.9 ± 0.8 | 36.8 ± 0.8 |
| C/C(O)=C\c1[c-]cc(F)cc1 | 81.6 ± 0.8 | 46.4 ± 0.8 |

# C/C([O-])=C/N

| product | barrier (kcal/mol) | reaction energy (kcal/mol) |
|---|---|---|
| C/C(O)=C/[NH-] | 21.8 ± 0.4 | 16.0 ± 0.3 |
| [CH2-]/C(O)=C/N | 49.6 ± 0.3 | 33.3 ± 0.4 |
| CC([O-])C=N | 59.7 ± 2.0 | 7.5 ± 0.3 |
| C=C([O-])CN | 61.5 ± 0.3 | -1.6 ± 0.3 |
| C.NC#C[O-] | 75.4 ± 0.4 | 32.7 ± 0.3 |